Computed reactant, transition state and product (gas phase, no zero-point energy; ±0.6 kcal/mol)

CC(=O)CCN(C)C=O → CC1=CCN(C)C(O)O1

Reactant (Å):
C 0.273 1.235 -0.015
N 1.220 0.388 -0.726
C 2.304 -0.055 -0.057
O 2.521 0.159 1.124
C 1.053 0.160 -2.146
C -0.539 0.465 1.013
C -1.499 -0.531 0.406
C -2.159 -1.487 1.363
O -1.729 -0.556 -0.785
H -0.385 1.686 -0.754
H 0.830 2.021 0.495
H 2.985 -0.647 -0.686
H 0.096 -0.315 -2.343
H 1.856 -0.488 -2.494
H 1.105 1.100 -2.698
H -1.131 1.162 1.616
H 0.131 -0.042 1.708
H -1.404 -2.150 1.786
H -2.913 -2.070 0.847
H -2.607 -0.941 2.194

Transition state (Å), 44 kcal/mol above it:
C 0.074 1.447 -0.036
N 1.067 0.708 -0.864
C 1.606 -0.362 -0.316
O 1.840 -0.436 0.955
C 0.765 0.622 -2.284
C -0.642 0.550 0.933
C -0.880 -0.791 0.657
C -1.728 -1.603 1.604
O -0.334 -1.415 -0.317
H -0.601 1.904 -0.760
H 0.591 2.258 0.481
H 2.088 -1.091 -0.949
H -0.167 0.075 -2.425
H 1.571 0.100 -2.794
H 0.685 1.627 -2.688
H -1.116 1.023 1.778
H 1.007 -0.054 1.402
H -1.134 -2.421 2.011
H -2.551 -2.045 1.044
H -2.131 -1.003 2.418

Product (Å), at 20 kcal/mol:
C 0.280 1.518 0.107
N 1.042 0.736 -0.866
C 1.438 -0.513 -0.283
O 2.249 -0.338 0.826
C 0.302 0.524 -2.104
C -0.734 0.661 0.812
C -0.684 -0.675 0.727
C -1.684 -1.622 1.294
O 0.313 -1.338 0.063
H -0.210 2.332 -0.427
H 0.976 1.985 0.808
H 1.997 -1.095 -1.008
H -0.676 0.055 -1.948
H 0.888 -0.111 -2.765
H 0.158 1.485 -2.595
H -1.544 1.114 1.364
H 1.703 -0.025 1.554
H -1.205 -2.312 1.986
H -2.128 -2.211 0.493
H -2.470 -1.079 1.811

Changing bonds at start, saddle and product (Å; atoms numbered as listed): C6–H17 1.09, 1.82, 2.64; C3–O9 4.13, 2.21, 1.44; O4–H17 2.47, 1.02, 0.96